[R]CC=C=O with chloride (addition): computed barriers for 6 substituents R (electronic energies, gas phase; relative to the pair in contact; lowest routes found; ±0.6 kcal/mol)

R = cyclopropyl: O=C=CCC1CC1.[Cl-] → [O-]/C(Cl)=C\CC1CC1

barrier, reaction energy (kcal/mol)
R = cyclobutyl, 5, 4
R = H, 4, 4
R = 2-hydroxyethyl, 11, 4
R = methyl, 6, 5
R = cyclopropyl, 7, 4
R = allyl, 6, 5